Loss of methylamine, calculated barrier and reaction energy (gas phase, no zero-point energy; products apart; closed-shell steps only)

(barrier, reaction energy; kJ/mol)
C=C=CN(C)NC → C#C/C=N/C.CN: 255 ± 2, -12 ± 2
C=C(OCC)N(C)NC → C=NC(=C)OCC.CN: 297 ± 3, -18 ± 3
NCC1CC=C=CC1 → C1=CC=CCC=1.CN: 341 ± 9, 102 ± 2
NCC(N)(CN)C(=O)O → CN.N=C(CN)C(=O)O: 448 ± 3, 97 ± 3
CC(P)(Cl)CN → CC(=P)Cl.CN: 326 ± 9, 106 ± 2
CNC(O)C(=O)OC → CN.COC(=O)C=O: 160 ± 2, 85 ± 2